Computed activation energies (electronic energies, gas phase; relative to separate molecules; closed-shell steps only)

# C=NC1(OC)CS1
1. C/N=C(\C=S)OC; barrier 173 ± 9 kJ/mol
2. C=NC(C=S)OC; barrier 190 ± 2 kJ/mol
3. COC1=NCCS1; barrier 202 ± 2 kJ/mol  ([1,3] shift of a group)
4. C/N=C1/CS1.C=O; barrier 213 ± 2 kJ/mol  (loss of formaldehyde)
5. C/N=C1\CS1.C=O; barrier 234 ± 2 kJ/mol  (loss of formaldehyde)

* * *

# CC[C@H]1[C@@H](O)[C@H](N)N[C@@H]1C
1. CC[C@H]1[C@@H](O)C=N[C@@H]1C.N; barrier 252 ± 3 kJ/mol  (loss of ammonia)
2. CCC[C@@H](C)N[C@@H](N)C=O; barrier 371 ± 3 kJ/mol
3. C.CC[C@@H]1C=N[C@@H](N)[C@@H]1O; barrier 431 ± 3 kJ/mol  (loss of methane)
4. C/C=N\[C@@H](N)[C@H](O)CCC; barrier 464 ± 3 kJ/mol

* * *

# CC(O)O[SiH2]O
1. CC=O.O[SiH2]O; barrier 144 ± 2 kJ/mol  (loss of acetaldehyde)
2. CC(O)O[SiH]=O.[H][H]; barrier 253 ± 2 kJ/mol  (loss of hydrogen)
3. C=CO.O[SiH2]O; barrier 269 ± 2 kJ/mol
4. CC(=O)O.O[SiH3]; barrier 277 ± 2 kJ/mol  (loss of acetic acid)
5. C=CO[SiH2]O.O; barrier 307 ± 2 kJ/mol  (loss of water)
6. C.O=CO[SiH2]O; barrier 341 ± 2 kJ/mol  (loss of methane)

* * *

# C=C(C)P(C)F.O=C=C(Br)CO
1. CC(CC(=O)/C(Br)=C/O)P(C)F; barrier 130 ± 4 kJ/mol  (addition)
2. CP(F)C(C)(C)C(=O)/C(Br)=C/O; barrier 152 ± 4 kJ/mol  (addition)
3. CP(F)C(C)(C)OCC(Br)=C=O; barrier 204 ± 4 kJ/mol  (addition)
4. CC(COCC(Br)=C=O)P(C)F; barrier 233 ± 4 kJ/mol  (addition)

* * *

# C=C(O)OCF
1. C=C=O.OCF; barrier 196 ± 2 kJ/mol  (loss of ketene)
2. CC(=O)OCF; barrier 203 ± 2 kJ/mol  ([1,3] hydrogen shift)
3. O=C(O)CCF; barrier 309 ± 2 kJ/mol  ([1,3] shift of a group)

* * *

# C=CC(C=C)C(C)(C)CC
1. C=C(C)CC.C=C/C=C/C; barrier 222 ± 2 kJ/mol
2. CCC(C)(C)[C@@H]1[C@H]2CC[C@H]21; barrier 273 ± 9 kJ/mol
3. C=C/C(=C/C)C(C)(C)CC; barrier 344 ± 2 kJ/mol  ([1,3] hydrogen shift)
4. C=C1[C@H](C)[C@H]1C(C)(C)CC; barrier 351 ± 9 kJ/mol
5. C=CC(C=C)=C(C)C.CC; barrier 440 ± 2 kJ/mol  (loss of ethane)

* * *

# CN(C=N)CO.O=CC(=O)S
1. CN(CO)C(N)OC(S)=C=O; barrier 140 ± 3 kJ/mol  (addition)
2. C=[N+](C=N)CO.[O-]/C(S)=C\O; barrier 185 ± 3 kJ/mol  (hydrogen transfer between molecules)
3. CN(C=N)COC(O)(S)C=O; barrier 191 ± 3 kJ/mol  (addition)

* * *

# C=C=C1OCS1.FPC1=NSS1
1. C=CC1(N2SS/C2=P\F)OCS1; barrier 70 ± 4 kJ/mol  (addition)
2. C=CC1=[S+]CO1.F/P=C1/[N-]SS1; barrier 79 ± 4 kJ/mol  (hydrogen transfer between molecules)

* * *

# CCC#CCC.CN1OC1Br
1. Br.CCC#CCCN(C)C=O; barrier 136 ± 3 kJ/mol

* * *

# CO[C@]12O[S+]1[C-]2[C@@H]1C=C1N
1. COC(=O)C(=S)C1C=C1N; barrier 76 ± 9 kJ/mol

* * *

# CC(=O)C(C)C(N)N
1. C/C=C(/C)O.N=CN; barrier 149 ± 2 kJ/mol
2. C[C@H]1[C@@H](N)N[C@@]1(C)O; barrier 215 ± 2 kJ/mol
3. CC(=O)C(C)C=N.N; barrier 244 ± 2 kJ/mol  (loss of ammonia)
4. C=C(O)C(C)C(N)N; barrier 296 ± 2 kJ/mol  ([1,3] hydrogen shift)
5. C/C(O)=C(/C)C(N)N; barrier 298 ± 2 kJ/mol  ([1,3] hydrogen shift)

* * *

# C=C=C1C=NCC1Cl
1. C#CC1=CCN=C1.Cl; barrier 204 ± 3 kJ/mol  (loss of hydrogen chloride)
2. C=C=C1C=CN=C1.Cl; barrier 221 ± 2 kJ/mol  (loss of hydrogen chloride)
3. C=CC1=CN=CC1Cl; barrier 315 ± 2 kJ/mol  ([1,5] hydrogen shift)
4. [C-]#[N+]CC(Cl)C=C=C; barrier 330 ± 2 kJ/mol
5. C#CC1=CNCC1Cl; barrier 386 ± 2 kJ/mol  ([1,5] hydrogen shift)